Lowest calculated barriers found (electronic energies, gas phase; products apart; machine-learned potential, ±3 kJ/mol)

Start: C=NC(=C=CO)N(C)P

| product | barrier (kJ/mol) | reaction energy (kJ/mol) | kind |
|---|---|---|---|
| C=N[C-](/C=C\O)[N+](C)=P | 75 | -45 | [1,4] hydrogen shift |
| CN(P)C1=NC/C1=C/O | 95 | -92 | ring closure (ring of 4) |
| C#C/C(=N\CO)N(C)P | 179 | -29 | [1,5] shift of a group |
| CN=C=C=CO.CN=P | 193 | 112 |  |